Calculated start, saddle point and product (gas phase, electronic energies; ±0.4 kcal/mol)

CC(F)=C1COC1 → C=C=C1COC1.F (loss of hydrogen fluoride)

Start (Å)
C -2.01 -0.65 0.42
C -1.05 0.36 -0.12
F -1.63 1.47 -0.62
C 0.27 0.27 -0.16
C 1.28 -0.76 0.27
O 2.35 0.10 -0.20
C 1.41 1.12 -0.64
H -3.02 -0.28 0.31
H -1.92 -1.60 -0.10
H -1.82 -0.83 1.48
H 1.35 -0.93 1.35
H 1.25 -1.71 -0.26
H 1.56 2.06 -0.11
H 1.46 1.28 -1.72

Saddle point (Å), 70.5 kcal/mol above the start
C -2.18 -0.63 0.43
C -0.90 -0.21 0.14
F -1.60 1.46 -0.62
C 0.37 -0.03 -0.02
C 1.62 -0.84 0.29
O 2.43 0.22 -0.27
C 1.27 1.02 -0.58
H -2.37 0.53 -0.12
H -2.60 -1.41 -0.20
H -2.50 -0.60 1.46
H 1.82 -0.99 1.35
H 1.72 -1.77 -0.26
H 1.25 1.97 -0.04
H 1.15 1.19 -1.65

Product (Å), 20.6 kcal/mol from the start
C -2.16 -0.78 0.50
C -0.88 -0.55 0.31
F -1.72 2.08 -0.91
C 0.37 -0.28 0.10
C 1.70 -0.96 0.35
O 2.39 0.16 -0.24
C 1.15 0.87 -0.50
H -1.86 1.26 -0.51
H -2.75 -1.29 -0.25
H -2.65 -0.48 1.41
H 1.96 -1.10 1.40
H 1.86 -1.88 -0.21
H 1.09 1.81 0.04
H 0.99 1.03 -1.57

Bond lengths, start to saddle to product (Å; atoms in order): C1–H8 1.09, 1.30, 2.29; C2–F3 1.35, 1.96, 3.02; F3–H8 2.42, 1.30, 0.93


C/C(O)=[O+]/CCO → CC(=O)OCC[OH2+] ([1,6] hydrogen shift)

Start (Å)
C -1.01 2.01 -1.42
C -0.42 0.79 -0.82
O 0.51 0.20 -1.43
O -0.90 0.42 0.32
C -0.61 -0.89 0.92
C 0.81 -1.07 1.38
O 1.61 -1.31 0.22
H -0.86 1.99 -2.49
H -2.05 2.10 -1.15
H -0.47 2.87 -1.01
H 1.02 -0.49 -0.86
H -0.89 -1.65 0.18
H -1.30 -0.92 1.76
H 1.16 -0.20 1.93
H 0.83 -1.94 2.03
H 2.54 -1.38 0.44

Saddle point (Å), 24.5 kcal/mol above the start
C -1.12 1.75 -1.67
C -0.68 0.41 -1.20
O -0.47 -0.57 -1.84
O -0.50 0.42 0.19
C -0.49 -0.87 0.82
C 0.79 -0.96 1.60
O 1.87 -0.72 0.57
H -1.06 1.79 -2.75
H -2.15 1.91 -1.35
H -0.52 2.54 -1.22
H 1.55 -0.00 -0.02
H -0.55 -1.65 0.07
H -1.33 -0.93 1.51
H 0.90 -0.18 2.35
H 1.00 -1.95 1.99
H 2.73 -0.49 0.94

Product (Å), 21.6 kcal/mol from the start
C -1.13 1.69 -1.72
C -1.13 0.32 -1.12
O -1.82 -0.61 -1.40
O -0.18 0.20 -0.09
C -0.15 -1.11 0.51
C 0.87 -0.97 1.60
O 2.00 -0.23 0.93
H -1.10 1.59 -2.80
H -2.07 2.17 -1.45
H -0.30 2.29 -1.37
H 1.52 0.40 0.32
H 0.13 -1.85 -0.23
H -1.12 -1.38 0.93
H 0.54 -0.34 2.42
H 1.30 -1.91 1.94
H 2.59 0.24 1.53

Changing bonds at start, saddle and product (Å; atoms numbered as listed): O3–H11 1.03, 2.78, 3.88; O7–H11 1.48, 0.98, 0.99